Isomers, calculated energies in kcal/mol (gas phase, electronic energies; best shapes found; from a machine-learned potential)

C#C[C@@]1(C)SC(=O)[C@@H]1C  0.0
C/C=C1/OC=C=C(C)S1  32.5 ± 0.6
C#C/C(C)=[S+]\C([O-])=C/C  51.5 ± 2.1

O=S1(=O)CCC=C1c1cccs1  0.0
C/C=C\C1(c2cccs2)OS1=O  26.5 ± 0.8
O=S1(O)=CCC=C1c1cccs1  44.1 ± 0.9

CN(C)C(=O)Cc1ccccc1  0.0
CN(C)/C(O)=C/c1ccccc1  19.5 ± 0.8
CN(C)/C(O)=C\c1ccccc1  23.4 ± 0.8
CN(C)[C@@H]1C=C2C=CC=C[C@@H]2O1  48.5 ± 0.8
CN(C)C1=C[C@@H]2C=CC=C[C@H]2O1  56.5 ± 0.8

CSCC(=O)N(C)CS  0.0
CS/C=C(\O)N(C)CS  17.1 ± 0.6
CSC/C(O)=[N+](/C)C[S-]  39.9 ± 0.7

CB(C)SC(C)N  0.0
CBSC(N)CC  10.1 ± 0.5
C[BH-](C)[S+]1CC1N  39.2 ± 0.5

CSCC(=O)N1CCCCC1  0.0
CSCC1=NCCC(C)CO1  22.3 ± 0.8
C=CCCN(C)C(=O)CSC  22.7 ± 0.8
CS/C=C1\OCCCCN1C  36.0 ± 0.8
C=CCC[NH+](C)/C([O-])=C\SC  52.6 ± 0.8